Calculated reaction path (gas phase, electronic energies; from a machine-learned potential, ±0.4 kcal/mol)

C=C1C[C@@H](OC)[C@@]12CO2 → COC1CC(C)=C1C=O

Reactant (Å):
C -0.349 -2.732 -0.754
C -0.217 -1.444 -0.468
C 0.194 -0.200 -1.240
C 0.548 0.460 0.130
O 0.049 1.735 0.400
C 0.782 2.738 -0.271
C -0.213 -0.667 0.806
C -1.248 -0.534 1.827
O 0.012 -1.169 2.104
H -0.233 -3.098 -1.765
H -0.569 -3.451 0.025
H -0.660 0.306 -1.693
H 0.994 -0.310 -1.967
H 1.621 0.401 0.342
H 0.752 2.593 -1.354
H 1.826 2.744 0.056
H 0.322 3.691 -0.026
H -2.098 -1.203 1.801
H -1.384 0.430 2.299

Transition state (Å), 66.3 kcal/mol above it:
C -1.054 -2.446 -0.380
C -0.372 -1.208 -0.418
C 0.295 -0.168 -1.317
C 0.708 0.545 0.037
O 0.279 1.858 0.225
C 1.095 2.778 -0.470
C -0.163 -0.489 0.703
C -0.955 -0.835 1.917
O -0.378 -1.005 3.051
H -1.734 -2.757 -1.164
H -0.686 -3.229 0.270
H -0.399 0.448 -1.886
H 1.102 -0.528 -1.953
H 1.779 0.446 0.244
H 1.070 2.595 -1.548
H 2.132 2.719 -0.126
H 0.705 3.770 -0.266
H -1.371 -1.893 1.422
H -1.929 -0.306 1.913

Product (Å), at -23.4 kcal/mol:
C -1.409 -2.277 -0.534
C -0.579 -1.090 -0.218
C 0.347 -0.275 -1.095
C 0.685 0.523 0.213
O 0.327 1.875 0.215
C 1.277 2.660 -0.470
C -0.315 -0.372 0.895
C -0.766 -0.483 2.277
O -0.302 0.162 3.193
H -2.114 -2.040 -1.331
H -0.778 -3.091 -0.896
H -0.162 0.340 -1.837
H 1.167 -0.821 -1.564
H 1.720 0.397 0.551
H 1.368 2.354 -1.516
H 2.260 2.586 0.005
H 0.936 3.690 -0.428
H -1.965 -2.627 0.332
H -1.570 -1.219 2.457

Changing bonds at start, saddle and product (Å; atoms numbered as listed): C7-O9 1.41, 2.41, 2.36; C8-H18 1.08, 1.24, 3.13; C1-H18 3.45, 1.91, 1.09